Computed reactions, easiest found (electronic energies, gas phase; machine-learned potential, ±0.3 kcal/mol)

reactant: C#C[C@H]1CC(=O)[C@H]1C
product: C/C=C1/CC=C=CO1
barrier: 53.6 kcal/mol
reaction energy: 23.5 kcal/mol

reactant: C#C[C@H]1CC(=O)[C@H]1C
product: C=C1OC=C=CC1C
barrier: 56.9 kcal/mol
reaction energy: 24.6 kcal/mol